Isomers, calculated energies in kcal/mol (electronic energies, gas phase; best shapes found; ±0.6 kcal/mol)

C[C@H]1C(=O)C=C(F)[C@@H]1C  0.0
C[C@H]1C(=O)C=C(F)[C@H]1C  1.1
CC1=C(F)CC(=O)C1C  3.6
CC1=C(F)C=C(O)C1C  14.3
CC1=C(O)CC(F)=C1C  14.6
C/C=C(C)\C(F)=C/C=O  23.8
C/C=C(C)/C(F)=C\C=O  23.9
C=C(F)/C(C)=C(/C)C=O  24.9

CC(=O)CCCC[SiH2]S  0.0
CCC(C[SiH2]S)C(C)=O  0.2
C[C@]1(O)CC[C@@H]1C[SiH2]S  15.3

C=C1CCOS1=N  0.0
CC12CCON1S2  5.4
C=C1CCONS1  12.3
C=C(CC=O)[SH]=N  17.8
C=CC(=C)SNO  21.1

CCCC(=O)C(=S)Br  0.0
C/C=C/C(O)C(=S)Br  9.4
OC(C(=S)Br)C1CC1  16.6
CC[C@H]1O[C@H]1C(=S)Br  20.9
C/C=C/O/C=C(/S)Br  22.9
C/C=C/O/C=C(\S)Br  23.7
CCC1O/C1=C(/S)Br  32.4

C=C(/C=[NH+]\[O-])OC  0.0
COC1=CC1NO  38.9
CO[C]/C=C\NO  39.4

CC1=COC(CN)CO1  0.0
CC(C=O)OC/C=C/N  5.9
CC(C=O)O/C=C/CN  7.2
C/C=C/OC(C=O)CN  8.9
C/C(=C/O)OC/C=C/N  10.3